Isomers, calculated energies in kJ/mol (gas phase, no zero-point energy; best shapes found; machine-learned potential)

| isomer | energy |
|---|---|
| CN/C(C)=C(/C#N)C(C)Cl | 0 |
| CN/C(=C\C(C)Cl)CC#N | 35 ± 3 |
| CNC1=C(C(C)Cl)C(=N)C1 | 88 ± 3 |
| C/N=C1/CC(N)=C1C(C)Cl | 91 ± 3 |
| CN=C=C(C(C)=N)C(C)Cl | 97 ± 3 |
| C=C(NC)C(=C=N)C(C)Cl | 128 ± 3 |
| C[C@H](Cl)[C@@]12C(=N)C[C@@H]1N2C | 199 ± 3 |

---

| isomer | energy |
|---|---|
| O=CN1C2=C(CP1Cl)SC2 | 0 |
| O=C1N=C2CSC2CP1Cl | 16 ± 3 |
| C=C(N=C=O)C(=S)CPCl | 25 ± 3 |
| O=C=NC1=C(CPCl)SC1 | 37 ± 3 |
| O=C/N=C1/CSC12CP2Cl | 82 ± 3 |
| [O-]C1=NC23C[S+]2C13CPCl | 206 ± 3 |

---

| isomer | energy |
|---|---|
| CC(=[OH+])OB(O)CC(=O)N=[N+]=[N-] | 0 |
| CC(=O)O/C(CB(O)O)=N\[N+]#N | 15 ± 4 |
| CC(=[OH+])O/C(=C/B(O)O)N=[N+]=[N-] | 70 ± 4 |

---

| isomer | energy |
|---|---|
| O=COC/C=C\O | 0 |
| O=CC1COCO1 | 50 ± 1 |
| O=C/C=C\OCO | 51 ± 1 |
| C=C(C=O)OCO | 58 ± 1 |
| COCC(=O)C=O | 72 ± 1 |
| O=C=CCOCO | 75 ± 1 |
| O/C=C1\COCO1 | 85 ± 1 |